Calculated reaction energies (gas phase, no zero-point energy; ±0.7 kcal/mol)

reaction, reaction energy (kcal/mol)
CC1=C(C)C2(CS2)SCC1 -> CC1=C(C)C(C=S)SCC1 | 2.4
CC1=C(C)C2(CS2)SCC1 -> CC1=CCSC(CS)=C1C | -1.1
CC1=C(C)C2(CS2)SCC1 -> CC1=C(C)C(=S)CSCC1 | 2.6
CC1=C(C)C2(CS2)SCC1 -> CC1=C(C)CC(=S)SCC1 | -2.2
CC1=C(C)C2(CS2)SCC1 -> C=C(CCS)/C(C)=C1\CS1 | 24.8
CC1=C(C)C2(CS2)SCC1 -> CSC1=C(C)C(C)=CCS1 | -2.0
CC1=C(C)C2(CS2)SCC1 -> C=C/C(C)=C(/C)C1(S)CS1 | 20.6